Lowest calculated barriers found (electronic energies, gas phase; products apart; closed-shell steps only; machine-learned potential)

reaction, barrier, reaction energy (kcal/mol)
CNC(C)(O)SCO >> CNC(C)=O.OCS  24.7 ± 0.6  -7.1 ± 0.6
CNC(C)(O)SCO >> CC(=O)SCO.CN  29.7 ± 0.6  -0.8 ± 0.6
CNC(C)(O)SCO >> C/N=C(\C)SCO.O  54.7 ± 0.6  2.0 ± 0.6
CC[Si@]1(O)[C@@H](N)N[SiH2][C@@H]1P >> CC[Si@]1(O)C=N[SiH2][C@@H]1P.N  50.6 ± 0.7  19.3 ± 0.7
CC[Si@]1(O)[C@@H](N)N[SiH2][C@@H]1P >> CC[Si@](O)(C=N)[C@@H](P)[SiH2]N  54.7 ± 0.7  6.5 ± 0.7
CC[C@]12C[C@H](CO1)N2N >> C/C=C1\CC(CO)N1N  53.7 ± 0.7  3.4 ± 0.6
CC[C@]12C[C@H](CO1)N2N >> CCC12C[C-](CO1)N2[NH3+]  89.1 ± 0.7  76.2 ± 0.7
CCC1CCCOC1 >> C=CCC(CC)CO  81.7 ± 0.3  13.6 ± 0.3
CCC1CCCOC1 >> C=C(CC)CCCO  85.0 ± 0.3  12.3 ± 0.3
CCC1CCCOC1 >> CCCC(C=O)CC  90.9 ± 2.0  1.0 ± 0.3
CCC1CCCOC1 >> CCC(C)CCC=O  91.2 ± 2.0  1.1 ± 0.3